Loss of formaldehyde, calculated (gas phase, electronic energies; products apart; closed-shell steps only; ±0.5 kcal/mol)

reaction energy in kcal/mol
C=C=C(OC)OCCC>>C=O.CC#COCCC  18
NCOCOCCF>>C=O.NCOCCF  15
C[C@](O)(CO)C[C@@H](N)CF>>C=O.C[C@@H](O)C[C@@H](N)CF  27
C=CC(C=C)CO>>C=C/C=C/C.C=O  13
CC(F)(F)OCO>>C=O.CC(O)(F)F  15
C=C1OCCC1(C)CO>>C=O.CC1=C(C)OCC1  19
C=C(OC)C(O)(F)OC>>C=O.CO/C(C)=C(/O)F  30
NOCSC(F)=C=O>>C=O.NC(=O)C(F)=S  -55
C=CC(O)OCOC>>C=O.COC/C=C\O  18